Calculated barriers for different R in [R]C=CC=C with vinyl alcohol (addition) (gas phase, no zero-point energy; relative to separate molecules; lowest routes found; from a machine-learned potential, ±1.6 kJ/mol)

R = 2-oxopropyl: C=C/C=C/CC(C)=O.C=CO → CC(=O)C/C=C/C(C)CC=O

| R | barrier (kJ/mol) | reaction energy (kJ/mol) |
|---|---|---|
| methoxycarbonyl | 122 | -119 |
| propargyl | 123 | -121 |
| hydroxymethyl | 122 | -123 |
| methoxy | 127 | -120 |
| 2-oxopropyl | 124 | -123 |
| H | 121 | -123 |